Isomers by computed energy, kcal/mol (gas phase, no zero-point energy; best shapes found; from a machine-learned potential, ±0.5 kcal/mol)

C#CC[N+](=O)[O-] ≈ C=C=CON=O < C#CCON=O < C#C/C=[N+](\[O-])O ≈ C#C/C=[N+](/[O-])O
0, 0, 1, 8, 8

CC1=COC(C)C(C)=N1 < C=C1N=C(C)COC1C < C=C1COC(C)C(C)=N1 < C/C=C(C)\N=C(\C)C=O < C=CC(=C)/N=C(/C)CO < C[C@@H]1OC[C@]2(C)CC1=N2
0, 4, 5, 8, 19, 54

c1ccoc1 < C=C=CC=O < C#CCC=O ≈ C#C/C=C\O < C#C/C=C/O < O=CC1C=C1 < C1=CCOC=1
0, 27, 33, 33, 37, 49, 71

CC(O)C(C)(C)C(=O)S < CC(O)C(C)(C)C(O)=S < C[C@@H]1O[C@](O)(S)C1(C)C
0, 4, 18